Calculated relative energies of isomers, kcal/mol (electronic energies, gas phase; best shapes found; ±0.6 kcal/mol)

CC(=O)C/C=C\N=C=CCl  0
CC1(O)CC=CN=C=C1Cl  9
C[C@]1(O)C[C@@H]2C=NC2=C1Cl  10
C=C/C=N\[C]/C(Cl)=C(\C)O  11

N#CC1COPO1  0
C=C1OPOC1=N  0
C=C(C#N)OPO  3
C=C1[C]NP(O)O1  11

CN(C#N)C1CO1  0
CN1OCC1C#N  25
CN1[OH+]C[C-]1C#N  98

CB1O[C@H](C)[C@H](Cl)S1  0
CB(S)O/C(C)=C\Cl  17
C/C=C(/Cl)OB(C)S  18
CB(S)C(Cl)C(C)=O  32

C/N=C(/CN(O)CN)SC=N  0
C=N[C@]1(CN(O)CN)S[C@@H]1N  0
CN/C(=C/N(O)CN)SC=N  4

O=C/N=C\CC=S  0
O=CC/C=N\C=S  1
C1=N[C@H]2O[C@@H](C1)S2  7

CSC(=O)C(N)(S)C(C)=N  0
CSC(=O)[C@@]1(N)S[C@@]1(C)N  1
CS/C([O-])=C(\S)NC(C)=[NH2+]  7
CSC(=O)[C@]1(S)N[C@]1(C)N  14

CCN1N=C[SiH]1C  0
[C-]#[N+]N(CC)[SiH2]C  10
C=NN(CC)[SiH]=C  24
CC/N=N/C=[SiH]/C  30

NOC(=O)CCCl  0
NOC1(Cl)CCO1  32
NO/C(Cl)=C\CO  36

C=NOC(C)(NC)C(C)=O  0
C=NONC(C)(C)C(C)=O  28
C=NONC(C)(C)C(=C)O  38